O=C(Cl)CO with 11 partners: lowest calculated barriers found (electronic energies, gas phase; reactants and products apart)

barrier and reaction energy in kcal/mol
methylamine → C[NH2+]C([O-])(Cl)CO   1 ± 1   1 ± 1
formic acid → O=COC(O)(Cl)CO   14 ± 1   -3 ± 1
2-methoxybutadiene → C=CC(Cl)(CC(=O)CO)OC   18 ± 1   -14 ± 1
formonitrile oxide → OCC1(Cl)OC=NO1   19 ± 1   -31 ± 1
ozone → O=C(Cl)C(O)OOO   20 ± 2   -47 ± 1
hydrogen bromide → Cl.O=C(Br)CO   21 ± 1   -1 ± 1
pyrrole → OC[C@]1(Cl)O[C@@H]2C=C[C@H]1N2   23 ± 1   16 ± 1
hydrogen fluoride → Cl.O=C(F)CO   24 ± 1   -3 ± 1
N,N-dimethylvinylamine → C=CN(C)CCl.O=CCO   35 ± 1   5 ± 1
hydrogen chloride → OCC(O)(Cl)Cl   39 ± 1   -1 ± 1
1,3-butadiene → C=C=CCC(O)(Cl)CO   44 ± 1   1 ± 1